Easiest reactions found, calculated (gas phase, no zero-point energy; reactants and products apart; closed-shell steps only)

reaction, reaction energy, barrier (kcal/mol)
CSSC1C=C1.NC1=CCNN1 -> CSS[C@H]1C[C@@H]1[C@H]1CNNC1=N | -59.6 ± 0.8 | 20.6 ± 0.8
C/C(CC(N)CO)=C1\CO1 -> C[C@]1(C[C@H](N)CO)CC1=O | -9.8 ± 0.7 | 30.3 ± 2.1
CC=C=C(CN)C(C)=N -> CC(=N)C1C=C(C)NC1 | -25.4 ± 0.7 | 75.0 ± 0.6
CC=C=C(CN)C(C)=N -> CC#N.CC=C=CCN | 9.6 ± 0.6 | 99.2 ± 0.8
CC=C=C(CN)C(C)=N -> CC1=NC(C)C=C1CN | -29.6 ± 0.6 | 99.7 ± 0.7
CN(C)C1CC1.CNC#CPC -> CN[C@H](C#[PH]C)[C@@H]1C[C@H]1N(C)C | 22.6 ± 0.9 | 75.0 ± 0.8
CN(C)C1CC1.CNC#CPC -> CN[C@H](C#[PH]C)[C@H]1C[C@H]1N(C)C | 23.8 ± 0.8 | 76.8 ± 0.8
C=C=CC(S)C1(C=S)CC1 -> C#CC.S=CC1(C=S)CC1 | 19.1 ± 0.7 | 39.4 ± 0.7
C=C=CC(S)C1(C=S)CC1 -> C=C=C[C@H]1S[C@H](S)C12CC2 | -0.6 ± 0.7 | 43.0 ± 0.7
C=C=CC(S)C1(C=S)CC1 -> C=C=C/C(S)=C(\C=S)CC | -13.9 ± 0.7 | 65.8 ± 2.1
NON/[NH+]=C/C[BH2-]C1OC1=O -> NONNC1CBCC(=O)O1 | -51.3 ± 0.8 | 12.8 ± 0.8
NON/[NH+]=C/C[BH2-]C1OC1=O -> NONN[C@H]1C[BH2-][C@H](C#[O+])O1 | -1.4 ± 0.8 | 14.4 ± 0.8
NON/[NH+]=C/C[BH2-]C1OC1=O -> NON/N=C/C[BH2-]C(O)C#[O+] | 1.1 ± 0.8 | 15.4 ± 0.8
C=C(OC(C)(N)O)C(C)=O -> CC(=O)C(C)=O.CC(N)=O | -12.2 ± 0.7 | 21.9 ± 0.7
C=C(OC(C)(N)O)C(C)=O -> C=C(OC(C)=O)C(C)=O.N | -0.8 ± 0.7 | 35.6 ± 0.7
C=C(OC(C)(N)O)C(C)=O -> C=C1O[C@](C)(O)N[C@@]1(C)O | -6.2 ± 0.7 | 37.5 ± 0.7
C=C(OC(C)(N)O)C(C)=O -> C=C(OC(C)=N)C(C)=O.O | 10.2 ± 0.7 | 54.6 ± 0.7
C=C(OC(C)(N)O)C(C)=O -> C=C(N)OC(=C)C(C)=O.O | 21.2 ± 0.7 | 57.7 ± 0.7
CC(=C=O)C(=S)/C(C)=C/N -> CC(=C=O)/C(S)=C(/C)C=N | 11.2 ± 0.7 | 72.1 ± 0.7